Lowest calculated barriers found (gas phase, electronic energies; relative to separate molecules; products apart, ions in contact; closed-shell steps only; machine-learned potential)

Reactions of BO.C#Cc1ccc[nH]1

| product | reaction energy (kcal/mol) | barrier (kcal/mol) | kind |
|---|---|---|---|
| OB/C=C/c1ccc[nH]1 | -53.2 ± 0.6 | 16.9 ± 0.6 | addition |
| C#CC1(BO)CC=CN1 | -5.9 ± 0.6 | 32.0 ± 0.7 | addition |
| C=C=C1NC=CC1BO | -7.5 ± 0.6 | 35.2 ± 0.6 | addition |
| C#C[C@H]1C=C[C@H](BO)N1 | 3.0 ± 0.6 | 43.5 ± 0.6 | addition |
| BOC1C=C(C#C)NC1 | 12.2 ± 0.6 | 53.1 ± 0.6 | addition |
| BO[C@H]1C=CN[C@@H]1C#C | 15.7 ± 0.6 | 58.2 ± 0.7 | addition |
| BOC=C=C1CC=CN1 | 11.9 ± 0.6 | 59.7 ± 0.6 | addition |

Reactions of CBC.Fc1ccc[nH]1

| product | reaction energy (kcal/mol) | barrier (kcal/mol) | kind |
|---|---|---|---|
| CB(C)[C@H]1C=CN[C@@H]1F | -21.4 ± 0.6 | 12.2 ± 0.6 | addition |
| CB(C)n1cccc1F.[H][H] | -22.7 ± 0.6 | 19.6 ± 0.6 |  |
| C.CBn1cccc1F | -28.5 ± 0.6 | 24.4 ± 0.6 |  |
| CB(C)[C@H]1C=C[C@H](F)N1 | -15.8 ± 0.6 | 27.1 ± 0.6 | addition |
| C[BH-](C)[N+]1=CC=CC1F | -6.9 ± 0.6 | 47.3 ± 0.6 | addition |

Reactions of NO.O=Cc1ccc[nH]1

| product | reaction energy (kcal/mol) | barrier (kcal/mol) | kind |
|---|---|---|---|
| [NH2+]=O.[O-]/C=C1/C=CCN1 | 33.3 ± 2.1 | 44.9 ± 2.1 | hydrogen transfer between molecules |
| NOC1CC=C(C=O)N1 | 4.8 ± 0.6 | 54.8 ± 0.6 | addition |
| NO[C@H]1C=C[C@H](C=O)N1 | 13.4 ± 0.6 | 59.3 ± 0.7 | addition |
| O=C[C@H]1NC=C[C@@H]1NO | 10.8 ± 0.6 | 64.4 ± 0.6 | addition |

Reactions of BO.COc1ccc[nH]1

| product | reaction energy (kcal/mol) | barrier (kcal/mol) | kind |
|---|---|---|---|
| CO[C@H]1C=C[C@H](BO)N1 | -10.2 ± 0.6 | 31.8 ± 0.6 | addition |
| COc1ccc(BO)[nH]1.[H][H] | -9.5 ± 0.6 | 34.4 ± 0.6 |  |
| BOC1(OC)CC=CN1 | -0.1 ± 0.6 | 35.7 ± 0.7 | addition |
| COC1(BO)C=CCN1 | -9.0 ± 0.6 | 40.6 ± 0.6 | addition |
| BOC1CC=C(OC)N1 | 1.3 ± 0.6 | 45.7 ± 0.6 | addition |

Reactions of CCSC(=O)CC(C)(C)C

| product | reaction energy (kcal/mol) | barrier (kcal/mol) | kind |
|---|---|---|---|
| C=C.CC(C)(C)CC(O)=S | 30.9 ± 0.7 | 56.5 ± 0.7 | loss of ethylene |
| CCOC(=S)CC(C)(C)C | 12.2 ± 0.7 | 61.6 ± 0.7 | [1,3] shift of a group |
| CCSC1(O)CC(C)(C)C1 | 23.4 ± 0.7 | 94.1 ± 0.7 |  |
| CC(C)(C)CC(=O)CCS | 7.9 ± 0.7 | 98.8 ± 0.7 |  |
| CC(C)(C)CC=O.CC=S | 36.0 ± 0.7 | 118.1 ± 0.7 |  |

Reactions of C=CC/N=C(\CO)OC

| product | reaction energy (kcal/mol) | barrier (kcal/mol) | kind |
|---|---|---|---|
| C=CCN(C)C(=O)CO | -21.8 ± 0.6 | 56.7 ± 0.6 | [1,3] shift of a group |
| C=CCNC1(OC)CO1 | 20.5 ± 0.6 | 64.2 ± 0.6 |  |
| COC1=NCCCOC1 | -11.5 ± 0.6 | 64.5 ± 0.6 |  |
| C=C/C=N/C(=C)OC.O | 11.4 ± 0.6 | 76.2 ± 0.6 | loss of water |
| C=C/C=N\C(=C)OC.O | 14.4 ± 0.6 | 76.3 ± 0.7 | loss of water |
| C#C.C=NC(CO)OC | 47.6 ± 0.6 | 80.5 ± 0.6 | loss of acetylene |
| COC1(CO)CCC=N1 | -16.1 ± 0.6 | 84.3 ± 2.1 |  |
| COC1=NC[C@H](C)[C@H]1O | -24.6 ± 0.6 | 89.7 ± 0.6 |  |

Reactions of COP(=O)(OC)OCCN

| product | reaction energy (kcal/mol) | barrier (kcal/mol) | kind |
|---|---|---|---|
| COP1(O)(OC)OC1CN | 47.4 ± 0.7 | 68.5 ± 0.7 |  |
| COP(=O)(NCCO)OC | 4.8 ± 0.7 | 75.2 ± 0.7 |  |
| C.COP(=O)(O)OCC=N | 4.5 ± 0.7 | 83.8 ± 0.7 | loss of methane |

Reactions of C=C(C)CSC(=O)CCCl

| product | reaction energy (kcal/mol) | barrier (kcal/mol) | kind |
|---|---|---|---|
| C=C(C)COC(=S)CCCl | 12.7 ± 0.7 | 46.0 ± 0.7 | [3,3] sigmatropic shift |
| C=C1CSC(O)(CCCl)C1 | 1.3 ± 0.7 | 49.6 ± 0.7 |  |
| CC1(C)CS/C(=C/CCl)O1 | 1.6 ± 0.7 | 51.6 ± 0.7 |  |
| CC(C=S)CC(=O)CCCl | 5.0 ± 0.7 | 57.0 ± 0.7 |  |
| C=CC(=O)SCC(=C)C.Cl | 17.7 ± 0.7 | 60.1 ± 0.7 | loss of hydrogen chloride |
| CC1CO/C(=C\CCl)SC1 | 9.9 ± 0.7 | 66.7 ± 0.7 |  |
| C=C(C)CS.O=C=CCCl | 36.5 ± 0.7 | 68.9 ± 0.7 |  |
| C=C(C)CS/C(O)=C/CCl | 18.5 ± 0.7 | 69.3 ± 0.7 | [1,3] hydrogen shift |
| C[C@H]1CSC(=O)[C@@H](CCl)C1 | -15.5 ± 0.7 | 84.8 ± 0.7 |  |

Reactions of C=P.[SiH3]c1ccc[nH]1

| product | reaction energy (kcal/mol) | barrier (kcal/mol) | kind |
|---|---|---|---|
| [SiH3][C@]12C=C[C@H](N1)PC2 | -7.8 ± 0.6 | 11.9 ± 0.6 | [4+2] cycloaddition |
| CPC1C=NC([SiH3])=C1 | -13.3 ± 0.6 | 30.5 ± 0.6 | addition |
| [SiH3]C1=NC=CC1CP | -4.8 ± 0.6 | 39.8 ± 0.6 | addition |
| C=PC1([SiH3])C=CCN1 | 6.3 ± 0.6 | 39.9 ± 0.6 | addition |

Reactions of C[C@H]1[C@@H](O)[C@@H](O)[C@@H]1NO

| product | reaction energy (kcal/mol) | barrier (kcal/mol) | kind |
|---|---|---|---|
| C[C@@H](C=O)[C@H](CO)NO | -7.9 ± 0.6 | 68.8 ± 2.1 |  |

Reactions of Br.c1c[nH]c(-c2cccs2)c1

| product | reaction energy (kcal/mol) | barrier (kcal/mol) | kind |
|---|---|---|---|
| BrC1(c2cccs2)CC=CN1 | 3.7 ± 0.8 | 16.4 ± 0.8 | addition |
| C1=C/C(=C2\C=CCS2)[NH+]=C1.[Br-] | 6.1 ± 0.8 | 17.4 ± 0.8 | hydrogen transfer between molecules |
| BrC1CC=C(c2cccs2)N1 | -0.8 ± 0.8 | 20.9 ± 0.8 | addition |
| C1=C/C(=C2\CC=CS2)[NH+]=C1.[Br-] | 11.9 ± 0.8 | 22.2 ± 0.8 | hydrogen transfer between molecules |

Reactions of C#C[C@]1(N=O)C[C@@H]1N

| product | reaction energy (kcal/mol) | barrier (kcal/mol) | kind |
|---|---|---|---|
| C#CC1=NOC(N)C1 | -37.4 ± 0.6 | 11.5 ± 0.6 | [1,3] shift of a group |
| C#CC(/C=C/N)=N/O | -28.6 ± 0.6 | 13.8 ± 0.6 |  |
| C#CC1=[N+]([O-])C(N)C1 | -15.3 ± 0.6 | 18.5 ± 0.7 | [1,2] shift of a group |
| C=C=C(CC=N)N=O | -11.3 ± 0.6 | 26.6 ± 0.6 |  |
| C#CC1(N[O-])CC1=[NH2+] | 41.9 ± 2.1 | 54.0 ± 0.6 | [1,3] hydrogen shift |